Isomers by computed energy, kJ/mol (gas phase, electronic energies; best shapes found; machine-learned potential)

CC(C)(S)CC=O  0
CC(C)(C=O)CS  3 ± 2
CC1(C)CC(O)S1  14 ± 2

NC[C@@H]1C(=O)COC[C@@H]1S  0
COC[C@@H]1SC(=O)[C@H]1CN  14 ± 3
COC[C@@H]1SC(=O)[C@@H]1CN  19 ± 3
COC[C@@H](S)[C@@H]1CNC1=O  24 ± 3
COCC(S)C(=C=O)CN  103 ± 3
COC[C@@H]([S-])[C@@H](C#[O+])CN  218 ± 9

CC1=CC(C)NC1  0
C=C/C=C(/C)CN  46 ± 2
C=C(C)C/N=C\C  58 ± 2
C[C@@]12CN[C@]1(C)C2  116 ± 2
C[C@@H]1[C@H]2N[C@H](C)[C@@H]12  125 ± 2

COP(Br)C(C)CN  0
COP(CN)C(C)Br  85 ± 2
CO[PH]1(C(C)Br)CN1  221 ± 2

C=C(C)C(=O)C(C)(N)N  0
C=C[C@@]1(OC)N[C@]1(C)N  137 ± 3
C=C[C@@]1(OC)N[C@@]1(C)N  141 ± 3
C=C=C(OC)C(C)(N)N  149 ± 3
C=CC1(OC)CC1(N)N  150 ± 3

CCC(C)(C)C(C)C(C)=S  0
CCC(C)(C)/C(C)=C(/C)S  27 ± 3
CCC(C)(C)C(S)=C(C)C  28 ± 3